Calculated reactions (gas phase, no zero-point energy; relative to separate molecules; products apart, ions in contact; closed-shell steps only; from a machine-learned potential)

COC(=C=S)[SH:2].CS/C(N)=[CH:1]/O>>COC(=C=S)[S-:2].CSC(=[NH2+])[CH2:1]O
broken S2-H3; formed C1-H3
Ea = 8 ± 1 kcal/mol   ΔE = 0 ± 1 kcal/mol

OC1([SH:1])CN/C1=[N:2]\S>>OC1([S-:1])CN/C1=[NH+:2]\S
broken S1-H3; formed N2-H3
Ea = 24 ± 1 kcal/mol   ΔE = 12 ± 1 kcal/mol

S/N=C1\NC[C:2]1([OH:1])[SH:3]>>S/N=C1\NC[C:2]1=[S:3].[OH2:1]
broken O1-C2, S3-H4; formed O1-H4
Ea = 42 ± 1 kcal/mol   ΔE = 12 ± 1 kcal/mol

S/N=C1\NC[C:2]1([OH:1])[SH:3]>>S/N=C1\NC[C:2]1=[O:1].[SH2:3]
broken O1-H4, C2-S3; formed S3-H4
Ea = 50 ± 1 kcal/mol   ΔE = 11 ± 1 kcal/mol

O[C:1]1([SH:2])CN/C1=N\[SH:3]>>O[C:1]1=C(N=[S:3])NC1.[SH2:2]
broken C1-S2, S3-H4; formed S2-H4
Ea = 63 ± 2 kcal/mol   ΔE = 38 ± 2 kcal/mol

O[C:1]1([SH:2])/C(=N/S)N[CH2:3]1>>O[C:1](/C(=N/S)N[CH3:3])=[S:2]
broken C1-C3, S2-H4; formed C3-H4
Ea = 65 ± 1 kcal/mol   ΔE = -20 ± 1 kcal/mol

C[CH:1](C)[C@@:2]1(C)C[C@H]2C[C@H](C2)[CH2:3]1>>C[C:2]1=[CH:3][C@H]2C[C@@H](C1)C2.C[CH2:1]C
broken C1-C2, C3-H4; formed C1-H4
Ea = 107 ± 1 kcal/mol   ΔE = 16 ± 1 kcal/mol